Calculated reactions and barriers (electronic energies, gas phase; relative to separate molecules)

C1C[P:2]1[NH2:1].C1S[Si]12[CH2:3][O:4]2 → C1S[Si]1([CH2:3][P:2]1(=[NH:1])CC1)[OH:4] (two become one): broken N1-H5, C3-O4; formed P2-C3, H5-O4; barrier 108 ± 3 kJ/mol, ΔE = -224 ± 3 kJ/mol

C1O[Si]12[CH2:2][S:3]2.N[P:1]1CC1 → N[P:1]12(CC1)[CH2:2][Si]1(CO1)[S:3]2 (two become one): broken C2-S3; formed P1-C2, P1-S3; barrier 149 ± 9 kJ/mol, ΔE = -143 ± 3 kJ/mol